Loss of cyanide, calculated barrier and reaction energy (gas phase, electronic energies; relative to separate molecules; products in contact; closed-shell steps only; ±0.02 eV)

(barrier, reaction energy; eV)
CN(C)C.N#CCO → C=O.C[NH+](C)C.[C-]#N: 1.04, 0.80
N#CCCC(=O)O[O-] → O=C1CCOO1.[C-]#N: 2.83, 0.32
CNC.N#CCN → C=N.C[NH2+]C.[C-]#N: 1.48, 0.99
N#CCC(=O)O[O-] → O=C1COO1.[C-]#N: 1.83, 1.25